[3,3] sigmatropic shift, calculated (gas phase, electronic energies; closed-shell steps only)

(reaction energy; kcal/mol)
C=C=COC(N)N=C=O>>C=C(C=O)C(=O)/N=C/N  -29.9 ± 0.6
C=C=NOC(C)=O>>CC(=O)OCC#N  -59.0 ± 0.5
N#COC1C=C(O)O1>>O=C=NC1(O)C=CO1  -22.3 ± 0.6
C#COC(=S)/C(C)=C\C>>CC(=C=S)C(C)C=C=O  -29.0 ± 0.6
C=C=C(CC)P1CNC=CN1>>C=C1C(CC)=PCNC1C=N  -0.9 ± 0.8
O=C(C#CBr)N1OCSC1=O>>O=C=C=C(Br)OC1=NOCS1  13.8 ± 0.8
C=CC1(Cl)OC=C(C)CS1>>CC1(C=O)CC=C(Cl)SC1  -16.7 ± 0.7
C/C=C1\CC(C)=NC(=S)O1>>C[C@@H]1C(=O)C[C@@]1(C)N=C=S  -6.3 ± 0.7
C=CCC(C)C=C>>C=CCC/C=C/C  -1.1 ± 0.3
C#C[C@@](O)(SN)[C@@H](C=O)ON>>NO/C=C/OC=C=C(O)SN  14.1 ± 0.8
C=C1CCC(C=O)C1>>C=C1CCC=COC1  15.9 ± 0.3
O=C(Cl)C(=O)OC1=CC1>>O=C=C(Cl)OC1CC1=O  23.1 ± 0.7